Calculated reactions, lowest barriers found (electronic energies, gas phase; products apart)

C=C=CCN
- C#CC.C=N: activation energy 51 ± 1 kcal/mol, ΔE 22 ± 1 kcal/mol
- C#CC=C.N: activation energy 57 ± 1 kcal/mol, ΔE 14 ± 1 kcal/mol
- C=C/C=C/N: activation energy 60 ± 1 kcal/mol, ΔE -20 ± 1 kcal/mol
- C=CC1CN1: activation energy 60 ± 2 kcal/mol, ΔE -1 ± 1 kcal/mol
- C=C=[C-]C[NH3+]: activation energy 63 ± 1 kcal/mol, ΔE 57 ± 1 kcal/mol
- C=C1CC1N: activation energy 72 ± 1 kcal/mol, ΔE 6 ± 1 kcal/mol
- C=C=C.C=N: activation energy 75 ± 1 kcal/mol, ΔE 23 ± 1 kcal/mol
- C#C/C=C\N.[H][H]: activation energy 78 ± 1 kcal/mol, ΔE 26 ± 1 kcal/mol